Retro-[2+2] cycloaddition, calculated barrier and reaction energy (gas phase, electronic energies; products apart; closed-shell steps only)

barrier, reaction energy in kcal/mol
C[C@@H](S)[C@H]1CCN1 | C=C.CC(S)C=N | 69.4 ± 2.1 | +14.0 ± 0.5
CC[C@@](Br)(SC)[C@H]1NCO1 | C=N.CCC(Br)(C=O)SC | 37.4 ± 0.7 | +1.8 ± 0.7
O[C@@H]1CO[C@@H]1S | C=CO.O=CS | 60.8 ± 0.4 | -2.0 ± 0.4
C#CN1CNC1S | C#CN=C.N=CS | 33.7 ± 0.5 | +4.1 ± 0.5
CN1CC(OCO)O1 | C=NC.O=COCO | 37.3 ± 2.1 | -40.7 ± 0.6
COC1CP(OC)N1 | C=COC.COP=N | 45.5 ± 0.6 | +16.1 ± 0.6
NCC1([SiH3])CCO1 | C=C.NCC(=O)[SiH3] | 62.8 ± 0.5 | +7.9 ± 0.5
CC1(C#C[SiH3])NSP1 | CC(=N)C#C[SiH3].P=S | 30.6 ± 2.1 | +2.7 ± 0.6
CP1CC(=S)S1 | C=PC.S=C=S | 55.1 ± 0.4 | +21.7 ± 0.4
O=C1CC(C=S)C1 | C=C=O.C=CC=S | 45.0 ± 0.5 | +21.1 ± 0.5
CC#CC1=C(C)OC1 | C=O.CC#CC#CC | 77.2 ± 0.4 | +21.1 ± 0.3
CO[C@@]1(C)[C@H](N)O[C@H]1O | CO/C(C)=C/N.O=CO | 39.1 ± 0.6 | +1.7 ± 0.6